Lowest calculated barriers found (gas phase, no zero-point energy; reactants and products apart; closed-shell steps only; from a machine-learned potential)

From C#CC(C)(Cl)C#N

| product | reaction energy (kcal/mol) | barrier (kcal/mol) | kind |
|---|---|---|---|
| CC(=C=CCl)C#N | -8.0 ± 0.5 | 54.9 ± 2.1 | [1,3] shift of a group |
| C#CC(=C)C#N.Cl | 9.5 ± 0.5 | 56.6 ± 2.1 | loss of hydrogen chloride |
| CC1(C#N)C=C1Cl | 9.9 ± 0.5 | 62.7 ± 2.1 |  |
| [C-]#[N+]C=C=C(C)Cl | 14.4 ± 0.5 | 90.2 ± 0.5 | [2,3] sigmatropic shift |

* * *

From CC1=C(C)OC=N1.O=C1OSS1

| product | reaction energy (kcal/mol) | barrier (kcal/mol) | kind |
|---|---|---|---|
| CC1=N[C@@H]2O[C@@]1(C)O[C@]21OSS1 | 19.5 ± 0.8 | 34.9 ± 0.8 | [4+2] cycloaddition |
| Cc1nc(C2(O)OSS2)oc1C | 3.5 ± 0.8 | 77.1 ± 0.9 | addition |
| Cc1ocnc1CC1(O)OSS1 | 1.0 ± 0.8 | 83.2 ± 0.9 | addition |

* * *

From CC#CC1=NC(=O)NC1NN

| product | reaction energy (kcal/mol) | barrier (kcal/mol) | kind |
|---|---|---|---|
| CC#CC1=NC(=O)NC1=N.N | -18.9 ± 0.8 | 59.2 ± 0.8 | loss of ammonia |
| C/C=C1/NNC2NC(=O)N=C12 | -18.5 ± 0.8 | 65.1 ± 0.8 |  |
| CC#C[C@@]1(N=C=O)[C@H](N)N1N | 29.5 ± 0.8 | 70.9 ± 0.8 |  |
| CC1=C=C2NC(=O)NC2N1N | 15.9 ± 0.8 | 87.9 ± 0.8 |  |
| CC#CC(=N)C(N=C=O)NN | 12.9 ± 0.8 | 92.7 ± 0.8 |  |

* * *

From O=C(Br)[C@@]12CC[C@@H](Cl)[C@@H]1O2

| product | reaction energy (kcal/mol) | barrier (kcal/mol) | kind |
|---|---|---|---|
| O=C(Br)[C@@H]1CC[C@@H](Cl)C1=O | -18.5 ± 0.7 | 62.4 ± 2.2 |  |
| O=C(Br)C1(O)C=C(Cl)CC1 | -10.6 ± 0.7 | 69.4 ± 0.7 |  |